Calculated barriers (gas phase, no zero-point energy; relative to separate molecules)

C[Si@H](CP)CC(=O)[C@@H](O)S
1. C[SiH](CP)CC(=O)C=S.O; activation energy 36.3 ± 0.7 kcal/mol  (loss of water)
2. C[SiH](CP)CC(=O)C=O.S; activation energy 55.7 ± 0.7 kcal/mol  (loss of hydrogen sulfide)
3. C[SiH](CP)CC=O.OC=S; activation energy 75.7 ± 0.7 kcal/mol
C=N/C=C(\F)C#N
1. N#CC1(F)C=NC1; activation energy 48.1 ± 0.5 kcal/mol  (ring closure (ring of 4))
2. [C-]#[N+]/C(F)=C/N=C; activation energy 55.2 ± 0.5 kcal/mol  ([1,2] shift of a group)
3. C#[N+][CH-]C(F)C#N; activation energy 65.0 ± 0.5 kcal/mol  ([1,4] hydrogen shift)
4. [CH]N/C=C(\F)C#N; activation energy 86.2 ± 0.5 kcal/mol  ([1,2] hydrogen shift)
5. C=N/C=C1N=C/1F; activation energy 98.6 ± 0.6 kcal/mol
6. C=NC1=C(F)C1=N; activation energy 105.2 ± 0.5 kcal/mol
7. N=C=C(F)C1C=N1; activation energy 112.5 ± 0.5 kcal/mol
C/N=C/C(C)(P)CCl
1. CN[C@H]1P[C@]1(C)CCl; activation energy 38.6 ± 0.6 kcal/mol
2. C/N=C/C(C)=P.CCl; activation energy 76.7 ± 2.1 kcal/mol  (loss of chloromethane)
3. CC(P)CCl.[C-]#[N+]C; activation energy 84.7 ± 0.6 kcal/mol
C=C(C)/C=N\Cl.C=C(C)C(C)=N
1. C=C(CC(NCl)C(=C)C)C(C)=N; activation energy 37.0 ± 0.8 kcal/mol  (addition)
2. C=C(C)C(=C)NC(NCl)C(=C)C; activation energy 38.0 ± 0.8 kcal/mol  (addition)
O[C@H](F)[C@H]1CCN=C1F
1. FC1=CCCN1.O=CF; activation energy 43.0 ± 0.6 kcal/mol
2. F.O=CC1CCN=C1F; activation energy 47.2 ± 0.6 kcal/mol  (loss of hydrogen fluoride)
3. F.O/C=C1/CCN=C1F; activation energy 60.2 ± 0.6 kcal/mol  (loss of hydrogen fluoride)
4. F/C=C1\CCN=C1F.O; activation energy 74.6 ± 0.6 kcal/mol  (loss of water)
5. F.F[C@H]1OC2=NCC[C@@H]21; activation energy 78.4 ± 0.6 kcal/mol  (loss of hydrogen fluoride)
6. O[C@H]1C(F)=NCC[C@@H]1F; activation energy 92.2 ± 0.6 kcal/mol
C=CN(S)/C(=N/C)NC
1. C=C[NH+]([S-])/C(=N/C)NC; activation energy 51.4 ± 0.7 kcal/mol
2. CNC1(S)N=CCN1C; activation energy 60.0 ± 2.1 kcal/mol
3. C.C=CN(S)C(=N)N=C; activation energy 81.9 ± 0.6 kcal/mol  (loss of methane)
C=CC(=O)OC#CN=N
1. N=NC(=C=O)CC=C=O; activation energy 22.4 ± 0.7 kcal/mol  ([3,3] sigmatropic shift)
2. C=C=C=O.N=NC=C=O; activation energy 46.5 ± 0.7 kcal/mol
3. C=C=C(O)OC#CN=N; activation energy 87.0 ± 0.6 kcal/mol  ([1,3] hydrogen shift)
CSC#CN=O.N#CN=C=O
1. CSC(=O)C#N.N#CN=C=O; activation energy 26.4 ± 0.8 kcal/mol
2. N=C=NC(=O)CSC#CN=O; activation energy 72.8 ± 0.9 kcal/mol  (addition)